Calculated barriers (gas phase, electronic energies; relative to separate molecules; from a machine-learned potential, ±0.8 kcal/mol)

CN(C)[CH:4]=[CH2:3].NC(=O)/[CH:1]=N/[CH3:2] → CN(C)[C@H:4]([C@H:1](N=[CH2:2])C(N)=O)[CH3:3] (addition): broken C2–H5; formed C1–C4, H5–C3; activation energy 32.2 kcal/mol

C/N=C/C([NH2:1])=[O:2].CN(C)[CH:4]=[CH2:3] → C/N=C/C(=[NH:1])[O:2][CH:4](N(C)C)[CH3:3] (addition): broken N1–H5; formed O2–C4, H5–C3; activation energy 37.1 kcal/mol

C/N=[CH:1]/C(N)=O.CN(C)[CH:3]=[CH2:2] → C/N=[C:1](/C(N)=O)[CH2:2][CH2:3]N(C)C (addition): broken C1–H4; formed C1–C2, H4–C3; activation energy 95.5 kcal/mol

C/N=C\CC(=[O:1])[OH:2].CN(C)[CH:4]=[CH2:3] → C/N=C\CC([O:1][CH:4](N(C)C)[CH3:3])=[O:2] (addition): broken O2–H5; formed O1–C4, H5–C3; activation energy 6.6 kcal/mol

C/[N:1]=C\[CH2:2]C(=O)O.CN(C)[CH:4]=[CH2:3] → CN(C)[CH:4]([N:1](C)/C=[CH:2]/C(=O)O)[CH3:3] (addition): broken C2–H5; formed N1–C4, H5–C3; activation energy 21.7 kcal/mol

CN(C)[CH:4]=[CH2:3].COC[CH2:2]N=[CH2:1] → COC/[CH:2]=N/[CH2:1][CH:4](N(C)C)[CH3:3] (addition): broken C2–H5; formed C1–C4, H5–C3; activation energy 38.0 kcal/mol

CN(C)[CH:5]=[CH2:4].CO[CH2:3]C[N:2]=[CH2:1] → CO[C@@H:3]1C[NH:2][CH2:1][CH2:4][C@H:5]1N(C)C (two become one): broken C3–H6; formed C1–C4, N2–H6, C3–C5; activation energy 71.6 kcal/mol

CN(C)[CH:4]=[CH2:3].c1csc(/[CH:1]=N/[CH3:2])c1 → CN(C)[CH2:4][CH2:3][CH:1](N=[CH2:2])c1cccs1 (addition): broken C2–H5; formed C1–C3, H5–C4; activation energy 35.1 kcal/mol

CN(C)[CH:4]=[CH2:3].c1csc(/[CH:1]=N/[CH3:2])c1 → CN(C)[C@H:4]([C@H:1](N=[CH2:2])c1cccs1)[CH3:3] (addition): broken C2–H5; formed C1–C4, H5–C3; activation energy 36.1 kcal/mol

CN(C)[CH:4]=[CH2:3].[SiH3]/[CH:1]=N/[CH3:2] → CN(C)[CH2:4][CH2:3][CH:1]([SiH3])N=[CH2:2] (addition): broken C2–H5; formed C1–C3, H5–C4; activation energy 31.9 kcal/mol

CN(C)[CH:4]=[CH2:3].[SiH3]/[CH:1]=N/[CH3:2] → CN(C)[C@H:4]([C@@H:1]([SiH3])N=[CH2:2])[CH3:3] (addition): broken C2–H5; formed C1–C4, H5–C3; activation energy 36.8 kcal/mol

C/[N:1]=C/[SiH3].CN(C)C=[CH2:2] → CN(C)/C=[CH:2]/[NH+:1](C)[CH-][SiH3] (addition): broken C2–H3; formed N1–C2, N1–H3; activation energy 65.8 kcal/mol

CN(C)[CH:4]=[CH2:3].FC(F)(F)[CH2:2]N=[CH2:1] → CN(C)[CH:4]([CH2:1]/N=[CH:2]/C(F)(F)F)[CH3:3] (addition): broken C2–H5; formed C1–C4, H5–C3; activation energy 31.3 kcal/mol

C=[CH:3][N:4](C)[CH3:5].FC(F)(F)C[N:2]=[CH2:1] → C=[CH:3][N:2](CC(F)(F)F)[CH3:1].C[N:4]=[CH2:5] (exchange): broken C3–N4, C5–H6; formed C1–H6, N2–C3; activation energy 64.0 kcal/mol